Lowest calculated barriers found (gas phase, no zero-point energy; relative to the pair in contact; products in contact; machine-learned potential, ±0.7 kcal/mol)

Reactant: C=[NH2+].O=C=NCB(O)O
Product: NCN(C#[O+])CB(O)O
Barrier: 4.2 kcal/mol
Reaction energy: -0.2 kcal/mol

Reactant: C=[NH2+].O=C=NCB(O)O
Product: [NH2+]=CC(=O)NCB(O)O
Barrier: 42.7 kcal/mol
Reaction energy: -17.7 kcal/mol

Reactant: C=[NH2+].O=C=NCB(O)O
Product: O=C=NC[NH2+]CB(O)O
Barrier: 48.9 kcal/mol
Reaction energy: -16.9 kcal/mol

Reactant: CC#[O+].NCN=C=O
Product: C=C=O.C=[NH2+].N#CO
Barrier: 23.1 kcal/mol
Reaction energy: 20.2 kcal/mol

Reactant: CC#[O+].NCN=C=O
Product: CC(=[OH+])C(=O)/N=C/N
Barrier: 53.6 kcal/mol
Reaction energy: -19.1 kcal/mol

Reactant: CC(=O)[O-].O=C=NCCF
Product: CC(=O)O/C([O-])=N\CCF
Barrier: 4.9 kcal/mol
Reaction energy: 3.8 kcal/mol

Reactant: CC(=O)[O-].O=C=NCCF
Product: C=CN=C=O.CC(=O)[O-].F
Barrier: 35.0 kcal/mol
Reaction energy: -9.0 kcal/mol

Reactant: CC(=O)[O-].O=C=NCCF
Product: C[C@]([O-])(O)[C@@H](F)CN=C=O
Barrier: 55.2 kcal/mol
Reaction energy: 17.1 kcal/mol

Reactant: CC(=O)[O-].O=C=NCCF
Product: CC(=O)OCCF.N#C[O-]
Barrier: 63.6 kcal/mol
Reaction energy: -1.2 kcal/mol

Reactant: C=[NH2+].CCN=C=O
Product: C=[NH+]C(=O)NCC
Barrier: 16.1 kcal/mol
Reaction energy: -7.1 kcal/mol

Reactant: C=[NH2+].CCN=C=O
Product: C/C=N\C(=O)[NH2+]C
Barrier: 28.8 kcal/mol
Reaction energy: -2.0 kcal/mol

Reactant: C=[NH2+].CCN=C=O
Product: C=[NH+]/C(O)=N/CC
Barrier: 36.1 kcal/mol
Reaction energy: 7.8 kcal/mol

Reactant: C=[NH2+].CCN=C=O
Product: CCNC(=O)C=[NH2+]
Barrier: 44.5 kcal/mol
Reaction energy: -12.7 kcal/mol

Reactant: C=[O+]C.CC(=O)CN=C=O
Product: C=O.CC1=[O+]C(=O)N(C)C1
Barrier: 19.2 kcal/mol
Reaction energy: -23.3 kcal/mol

Reactant: C=[O+]C.CC(=O)CN=C=O
Product: C/[O+]=C(/C)CN=C=O.C=O
Barrier: 19.8 kcal/mol
Reaction energy: -0.7 kcal/mol

Reactant: C=[O+]C.CC(=O)CN=C=O
Product: C=O.C[O+]=C=NCC(C)=O
Barrier: 57.7 kcal/mol
Reaction energy: 16.0 kcal/mol

Reactant: CP(C)CN=C=O.O=[N+]=O
Product: C[P+]1(C)CN=C1O[N+](=O)[O-]
Barrier: 14.6 kcal/mol
Reaction energy: -6.9 kcal/mol

Reactant: CP(C)CN=C=O.O=[N+]=O
Product: CP1C[NH+]=C(O[N+](=O)[O-])C1
Barrier: 75.6 kcal/mol
Reaction energy: -29.9 kcal/mol